Computed reactions, easiest found (gas phase, electronic energies; products apart, ions in contact; closed-shell steps only; machine-learned potential)

Reactions of O=CS[C@@H]1C[C@@H]1O

| product | barrier (eV) | reaction energy (eV) |
|---|---|---|
| O[C@@H]1O[C@H]2C[C@H]2S1 | 2.15 ± 0.02 | 0.18 ± 0.02 |
| C=CC=O.O=CS | 2.26 ± 0.02 | 0.27 ± 0.02 |
| O=CO[C@H]1C[C@H]1S | 2.51 ± 0.02 | -0.13 ± 0.02 |
| O/C=C\COC=S | 2.62 ± 0.02 | 0.10 ± 0.02 |
| O[C@H]1C[C@H]1S.[C-]#[O+] | 2.74 ± 0.02 | 0.32 ± 0.02 |
| OC1C=C1.OC=S | 2.99 ± 0.02 | 2.11 ± 0.02 |
| CC(C=O)SC=O | 3.41 ± 0.02 | -0.77 ± 0.02 |


Reactions of C=C/C(=C(\O)C=O)C(S)C=S

| product | barrier (eV) | reaction energy (eV) |
|---|---|---|
| C/C=C(\C(=O)C=O)C(S)C=S | 1.34 ± 0.03 | 0.06 ± 0.03 |
| O=CC(=[OH+])C1=CC[C@@H]([S-])[C@@H]1S | 1.37 ± 0.09 | 0.58 ± 0.09 |
| C=CC(=C/C=S)/C(O)=C\OS | 2.54 ± 0.09 | 1.31 ± 0.03 |
| O=C/C(O)=C1/CCSC1C=S | 2.63 ± 0.03 | -0.86 ± 0.03 |


Reactions of C=CP(N(C)OC)C1(Cl)CS1

| product | barrier (eV) | reaction energy (eV) |
|---|---|---|
| C=C/P(=C(\[S-])CCl)=[N+](/C)OC | 2.24 ± 0.03 | -0.01 ± 0.03 |
| CON(C)P1C(C)[S+]2[CH-]C12Cl | 2.46 ± 0.03 | 1.80 ± 0.03 |
| C=CP(#[N+]C)C1(Cl)CS1.C[O-] | 2.59 ± 0.09 | 2.10 ± 0.09 |
| C=CP(N=C)C1(Cl)CS1.CO | 2.59 ± 0.03 | -0.74 ± 0.03 |


Reactions of CN(C)C1CC=NC1

| product | barrier (eV) | reaction energy (eV) |
|---|---|---|
| CN(C)C1[CH-][NH+]=CC1 | 3.31 ± 0.02 | 1.61 ± 0.02 |
| C=N/C=C\CN(C)C | 3.70 ± 0.03 | 0.85 ± 0.02 |
| C=NC(C)C/C=N/C | 4.46 ± 0.09 | 0.29 ± 0.02 |